[1,3] hydrogen shift: 6 computed examples (gas phase, no zero-point energy; closed-shell steps only; ±3 kJ/mol)

(barrier, reaction energy; kJ/mol)
- CC(C)C(C)(C)C(=N)O → CC(C)C(C)(C)C(N)=O: 138, -52
- CC(=S)/C=C(/N)CO → CC(=S)CC(=N)CO: 260, +18
- C=CS(=O)(=O)CCC(C)C → C=CS(=O)(O)=CCC(C)C: 264, +201
- C=CS(=O)(=O)CCNC(C)=O → C=CS(=O)(O)=CCNC(C)=O: 289, +161
- CC=C=CCC(=O)CF → CC=C=CC/C(O)=C\F: 292, +48
- CC[C@H](C(C)=O)[C@@H](S)C=N → CCC(C(C)=O)/C(S)=C\N: 379, -22